Reactions found by calculation (electronic energies, gas phase; products apart; closed-shell steps only; machine-learned potential)

CC(=[CH2:1])[CH2:2][CH:3](CS)[OH:4]>>CC([CH3:1])=[CH2:2].SC[CH:3]=[O:4]
broken C2–C3, O4–H5; formed C1–H5
barrier 185 ± 2 kJ/mol, reaction energy 67 ± 2 kJ/mol

C[C:2](CC(O)C[SH:3])=[CH2:1]>>C[C@@H:2]1C[C@@H](O)C[S:3][CH2:1]1
broken S3–H4; formed C1–S3, C2–H4
barrier 257 ± 9 kJ/mol, reaction energy -81 ± 2 kJ/mol

C[C:2](CC(O)C[SH:3])=[CH2:1]>>C[C:2]1([CH3:1])CC(O)C[S:3]1
broken S3–H4; formed C1–H4, C2–S3
barrier 262 ± 2 kJ/mol, reaction energy -68 ± 2 kJ/mol

C=C(C)C[CH:1]([OH:2])[CH2:3][SH:4]>>C=C(C)C[CH:1]([CH2:3][OH:2])[SH:4]
broken C1–O2, C3–S4; formed C1–S4, O2–C3
barrier 314 ± 3 kJ/mol, reaction energy 8 ± 2 kJ/mol

C=C(C)C[CH:1](O)[CH2:2][SH:3]>>C=C(C)C[CH2:1]O.[CH2:2]=[S:3]
broken C1–C2, S3–H4; formed C1–H4
barrier 341 ± 2 kJ/mol, reaction energy 128 ± 2 kJ/mol

C=C(C)C[CH:1]([OH:2])[CH2:3]S>>C=C(C)C[CH:1]=[O:2].S[CH3:3]
broken C1–C3, O2–H4; formed C3–H4
barrier 401 ± 2 kJ/mol, reaction energy 70 ± 2 kJ/mol

C[CH2:1][N:2](C(CO)CF)[O:3]C>>C/[CH:1]=[N:2]/C(CO)CF.C[OH:3]
broken C1–H4, N2–O3; formed O3–H4
barrier 240 ± 3 kJ/mol, reaction energy -87 ± 3 kJ/mol

CC[N:1]([O:2]C)[CH:3](CO)CF>>CC/[N:1]=[C:3](/CO)CF.C[OH:2]
broken N1–O2, C3–H4; formed O2–H4
barrier 246 ± 3 kJ/mol, reaction energy -85 ± 3 kJ/mol

CC[N:1]([O:2]C)[CH:3](CO)CF>>CC/[N:1]=[C:3](\CO)CF.C[OH:2]
broken N1–O2, C3–H4; formed O2–H4
barrier 246 ± 3 kJ/mol, reaction energy -70 ± 3 kJ/mol

CCN(OC)[CH:1](CO)[CH2:2][F:3]>>CCN(OC)[C:1](CO)=[CH2:2].[FH:3]
broken C1–H4, C2–F3; formed F3–H4
barrier 263 ± 3 kJ/mol, reaction energy 43 ± 3 kJ/mol

CCN(OC)[CH:1](CF)[CH2:2][OH:3]>>CCN(OC)[C:1](CF)=[CH2:2].[OH2:3]
broken C1–H4, C2–O3; formed O3–H4
barrier 307 ± 3 kJ/mol, reaction energy 37 ± 3 kJ/mol

CC(=[CH2:1])[C@@H:2](CO)[C@@H:3](N(C)S)[NH2:4]>>CC([CH3:1])=[CH:2]CO.CN(S)[CH:3]=[NH:4]
broken C2–C3, N4–H5; formed C1–H5
barrier 219 ± 3 kJ/mol, reaction energy 47 ± 3 kJ/mol

C=C(C)[C@@H](CO)[C@H:1]([NH2:2])[N:3](C)S>>C=C(C)C(CO)[CH:1]=[NH:2].C[NH:3]S
broken C1–N3, N2–H4; formed N3–H4
barrier 264 ± 3 kJ/mol, reaction energy 71 ± 3 kJ/mol

C=C(C)[C@H:1]([C@H](N)N(C)S)[CH2:2][OH:3]>>C=C(C)[C:1](C(N)N(C)S)=[CH2:2].[OH2:3]
broken C1–H4, C2–O3; formed O3–H4
barrier 308 ± 3 kJ/mol, reaction energy 38 ± 3 kJ/mol